Easiest reactions found, calculated (gas phase, electronic energies; products apart; machine-learned potential)

COC=C=C(N)C1CCOO1
- CO/C=C1\OCCC(O)C1=N: ΔE -72.2 ± 0.8 kcal/mol; barrier 38.9 ± 2.1 kcal/mol
- C#C[C@H](N)[C@@H]1CCOO1.C=O: ΔE +18.8 ± 0.8 kcal/mol; barrier 55.2 ± 0.8 kcal/mol
- C=CC(OO)C(N)=C=COC: ΔE +14.3 ± 0.8 kcal/mol; barrier 85.4 ± 0.8 kcal/mol
CC(Cl)C(=C=O)N(C)O
- C/C=C(\C(=O)Cl)N(C)O: ΔE -12.9 ± 0.6 kcal/mol; barrier 27.7 ± 0.6 kcal/mol
- C/N=C(\C(=O)O)C(C)Cl: ΔE -60.8 ± 0.6 kcal/mol; barrier 34.0 ± 0.6 kcal/mol
- CC(Cl)C#CO.CN=O: ΔE +50.8 ± 0.6 kcal/mol; barrier 58.8 ± 0.6 kcal/mol
- C[C@H](Cl)[C@H]1C(=O)ON1C: ΔE -22.7 ± 0.6 kcal/mol; barrier 61.2 ± 0.7 kcal/mol
- CC(=O)/C(=N/O)C(C)Cl: ΔE -26.4 ± 0.6 kcal/mol; barrier 64.9 ± 0.6 kcal/mol
C=C(C)/C(=C/N)C(=O)F
- C=C(C)/C(C=N)=C(/O)F: ΔE +16.8 ± 0.6 kcal/mol; barrier 17.1 ± 0.6 kcal/mol
- CC1=C(C(=O)F)C(N)C1: ΔE +15.7 ± 0.6 kcal/mol; barrier 39.2 ± 0.6 kcal/mol
- C=C(C)C1(C(=O)F)CN1: ΔE +24.3 ± 0.6 kcal/mol; barrier 83.1 ± 2.1 kcal/mol
C[C@H]1C=C(CO)[C@@H]1ON
- C/C=C/C(=C/ON)CO: ΔE -8.5 ± 0.6 kcal/mol; barrier 30.0 ± 0.6 kcal/mol
- CC1C=C(CO)C1.N=O: ΔE +28.3 ± 0.6 kcal/mol; barrier 52.6 ± 0.6 kcal/mol
- CC(C=O)/C=C(\N)CO: ΔE -60.1 ± 0.6 kcal/mol; barrier 62.8 ± 2.1 kcal/mol